[R]CCCO (loss of methanol): calculated barriers for 6 substituents R (electronic energies, gas phase; products apart; closed-shell steps only; lowest routes found; from a machine-learned potential, ±0.02 eV)

R = dihydroxyboryl: OCCCB(O)O → C=CB(O)O.CO

barrier relative to R = H, reaction energy (eV)
- dihydroxyboryl  -0.02  +1.06
- isopropyl  0.00  +1.11
- H  0.00  +1.23
- methoxycarbonyl  +0.03  +1.20
- 4-aminophenyl  +0.04  +1.04
- trifluoromethoxy  +0.14  +1.21
(R = H: 3.84 eV)